Calculated reaction path (electronic energies, gas phase; ±0.6 kcal/mol)

C=NC(C)(C#CC)CF → C#N.CC=C=C(C)CF (loss of hydrogen cyanide)

Start (Å)
C 2.222 0.792 0.127
N 1.496 0.511 1.126
C 0.132 0.007 0.913
C 0.061 -1.388 1.532
C -0.306 -0.033 -0.489
C -0.660 -0.068 -1.642
C -1.120 -0.119 -3.027
C -0.744 0.975 1.708
F -2.058 0.549 1.705
H 1.890 0.685 -0.907
H 3.226 1.155 0.316
H -0.966 -1.747 1.525
H 0.683 -2.076 0.963
H 0.427 -1.344 2.556
H -2.174 -0.389 -3.065
H -0.559 -0.860 -3.592
H -0.999 0.847 -3.512
H -0.393 1.006 2.737
H -0.708 1.969 1.265

Saddle point (Å), 43.2 kcal/mol above the start
C 1.954 0.737 -0.026
N 1.442 0.500 1.038
C -0.404 -0.203 0.923
C -0.220 -1.526 1.619
C -0.634 -0.170 -0.427
C -0.081 0.117 -1.531
C -0.275 0.179 -2.999
C -1.021 0.881 1.770
F -2.304 0.506 2.152
H 1.096 0.490 -1.106
H 2.927 1.093 -0.324
H -1.191 -1.942 1.883
H 0.302 -2.229 0.974
H 0.355 -1.379 2.531
H -1.301 -0.076 -3.253
H 0.390 -0.519 -3.506
H -0.061 1.177 -3.375
H -0.431 1.019 2.674
H -1.093 1.816 1.218

Product (Å), 0.9 kcal/mol from the start
C 2.536 0.732 1.625
N 2.299 0.819 2.751
C -0.462 -0.176 0.623
C -0.290 -1.494 1.324
C -0.069 0.047 -0.609
C 0.298 0.279 -1.843
C -0.578 0.038 -3.040
C -1.095 0.930 1.413
F -2.368 0.544 1.822
H 1.294 0.671 -2.029
H 2.744 0.647 0.585
H -1.261 -1.887 1.619
H 0.203 -2.219 0.682
H 0.302 -1.361 2.231
H -1.549 -0.343 -2.734
H -0.118 -0.684 -3.715
H -0.727 0.961 -3.601
H -0.517 1.135 2.316
H -1.192 1.835 0.817

Changing bonds at start, saddle and product (Å; atoms numbered as listed): C1–H10 1.09, 1.40, 3.86; N2–C3 1.47, 1.98, 3.62; C6–H10 2.76, 1.31, 1.09